Isomers by computed energy, kJ/mol (electronic energies, gas phase; best shapes found; machine-learned potential, ±2 kJ/mol)

isomer,energy
CCSC(=O)C(C)C,0
CC(C)C(C)C(=O)S,8
CC(C)C(=O)C(C)S,29
CC(C)C(=O)CCS,37
CC(C)[C@@]1(O)S[C@@H]1C,62

---

isomer,energy
C/C(=C/N=C=O)CO,0
C=NC(=O)/C(C)=C\O,18
C[C@@]12CO[C@@H]1NC2=O,63
CC1(CO)C=NC1=O,83
C[C@@]12CO[C@@H]1N=C2O,140

---

isomer,energy
CC#C[C@@](N)(CC)[C@@H](C)C=O,0
CC#CC(N)(CC)/C(C)=C/O,30
CC#C[C@@]1(CC)N[C@]1(C)CO,65

---

isomer,energy
ONC/C(Br)=C\C=S,0
S/C=C/C1(Br)CNO1,32
SC(Br)/C=C1\CNO1,49